Isomers, calculated energies in kcal/mol (electronic energies, gas phase; best shapes found; machine-learned potential, ±0.6 kcal/mol)

C/C=C/CC(=O)F  0.0
C[C@@H]1O[C@@]2(F)C[C@@H]12  47.1
C[C@H](O)[C@@H]1C=C1F  66.4

C[C@@H]1OC(=S)[C@@H](CCl)S1  0.0
C[C@@H]1OC(=S)C[C@@H](Cl)S1  3.7
CC(=O)SC(C=S)CCl  5.6
C=CSC(CCl)C(=O)S  9.6
C=CSC(CCl)C(O)=S  12.0

CC/C=C/B(O)O  0.0
C[C@@H]1C[C@H]1B(O)O  3.0
OB(O)C1CCC1  7.4
CCCC1OB1O  32.6

C=CCc1ccnc(O)c1  0.0
Oc1cc(C2CC2)ccn1  4.2
O=c1cc(C2CC2)cc[nH]1  4.5
C=C/C=C1/C=C(O)N=CC1  26.9
O=C1CC(C2CC2)=CC=N1  28.2

CCC(=O)C(S)Cl  0.0
CO[C@@]1(C)S[C@@H]1Cl  18.4
C=C(OC)C(S)Cl  21.1

Oc1cc(S)ccn1  0.0
O=c1cc(S)cc[nH]1  0.1
O=C1CC(S)=CC=N1  22.7
OC1=CC(=S)CC=N1  23.5
OC1=NC=C=C(S)C1  69.5